Isomers, calculated energies in kcal/mol (gas phase, electronic energies; best shapes found; from a machine-learned potential)

C=CC(=O)SCCl  0.0
S=C=CCOCCl  27.1 ± 0.5
ClCSC1=CCO1  34.6 ± 0.5

---

CC(C)CCCC(=O)O  0.0
CCCC(C)(C)OC=O  11.3 ± 0.4
CC1(C)CCCC(O)O1  13.0 ± 0.4
CC(C)(O)CCCC=O  22.4 ± 0.4
C=C(C)CCCC(O)O  27.2 ± 0.4

---

C#CC(C)CC(=C)C=O  0.0
C#CC(C=O)CC(=C)C  3.7 ± 0.4
C#CC1COCC(=C)C1  4.3 ± 0.4
C#CC(=C)CC(=C)CO  12.4 ± 0.4
C1=CCC2COCC=1C2  77.8 ± 0.4

---

C=COC1=CC(F)NC=C1  0.0
C=COC1=CC=NC(F)C1  6.0 ± 0.7
C=COC(/C=C/F)=C/C=N  24.1 ± 0.7

---

CN/C=C(/C)C(=N)Br  0.0
C/N=C/C(C)=C(\N)Br  4.1 ± 0.6
C/N=C/C(C)C(=N)Br  5.5 ± 0.6
C/N=C(\Br)C(C)C=N  5.7 ± 0.6
C=N[C@H]1[C@H](C)[C@@]1(N)Br  22.7 ± 0.6
C/N=C/[C@]1(C)N[C@@H]1Br  24.1 ± 0.6

---

CNC1(C)CNC1=O  0.0
C=[NH+]/C([O-])=C(\C)NC  29.7 ± 2.1
C=[NH+]/C([O-])=C(/C)NC  33.0 ± 2.1